Calculated reactions, lowest barriers found (gas phase, no zero-point energy; closed-shell steps only; ±0.9 kcal/mol)

reaction, barrier, reaction energy (kcal/mol)
CN(C)C(=O)COc1ccccc1 -> CN(C)/C(O)=C\Oc1ccccc1 | 61.5 | +26.4